Reactions found by calculation (gas phase, no zero-point energy; relative to separate molecules; ±4 kJ/mol)

CCN(O)C=[NH:1].FCC(F)[CH:3]=[O:2]>>CCN(O)/C=[N:1]\[C@@H:3]([C@H](F)CF)[OH:2]
broken N1-H4; formed N1-C3, H4-O2
barrier 146 kJ/mol, reaction energy -39 kJ/mol